Calculated start, saddle point and product (electronic energies, gas phase; ±0.8 kcal/mol)

C=C1[C@]2(C)C=C(C2)N[C@@]1(C)[SiH3] → C=C1C=C(C)C(=C)C(C)([SiH3])N1 (ring opening)

Start (Å)
C 0.548 -0.202 -1.878
C 0.290 0.024 -0.586
C 0.851 1.265 0.152
C 1.691 2.218 -0.660
C 1.316 0.606 1.447
C -0.008 0.596 1.807
C -0.401 1.777 0.947
N -0.740 -0.589 1.712
C -0.529 -1.008 0.238
C 0.209 -2.346 0.266
Si -2.234 -1.216 -0.555
H 1.142 0.489 -2.458
H 0.179 -1.080 -2.393
H 1.128 2.634 -1.496
H 2.016 3.036 -0.021
H 2.578 1.720 -1.054
H 2.048 -0.180 1.586
H -1.359 1.742 0.432
H -0.221 2.750 1.396
H -1.725 -0.437 1.900
H -0.373 -3.085 0.817
H 0.394 -2.716 -0.742
H 1.168 -2.224 0.771
H -2.880 0.103 -0.708
H -3.062 -2.048 0.346
H -2.127 -1.881 -1.867

Saddle point (Å), 17 kcal/mol above the start
C 0.207 0.065 -1.965
C 0.180 0.125 -0.624
C 1.046 1.117 0.135
C 2.058 1.906 -0.648
C 1.210 0.672 1.490
C -0.171 0.657 1.777
C -0.653 1.808 1.103
N -0.850 -0.563 1.643
C -0.554 -0.971 0.189
C 0.330 -2.217 0.242
Si -2.235 -1.363 -0.584
H 0.789 0.763 -2.548
H -0.327 -0.698 -2.515
H 1.584 2.514 -1.417
H 2.616 2.560 0.017
H 2.757 1.232 -1.150
H 2.048 0.170 1.948
H -1.632 1.813 0.625
H -0.246 2.775 1.359
H -1.847 -0.449 1.793
H -0.167 -3.007 0.806
H 0.562 -2.577 -0.760
H 1.265 -1.978 0.752
H -3.003 -0.111 -0.744
H -2.956 -2.248 0.357
H -2.112 -2.048 -1.884

Product (Å), -65 kcal/mol from the start
C 0.572 -0.180 -2.286
C 0.330 0.071 -0.989
C 1.132 1.037 -0.233
C 2.319 1.677 -0.889
C 0.812 1.320 1.045
C -0.372 0.793 1.700
C -0.621 1.032 3.001
N -1.257 0.108 0.865
C -0.693 -0.732 -0.206
C -0.012 -1.985 0.372
Si -2.201 -1.190 -1.259
H 1.353 0.335 -2.825
H 0.005 -0.914 -2.841
H 2.016 2.271 -1.751
H 2.830 2.333 -0.189
H 3.028 0.926 -1.242
H 1.434 1.985 1.629
H -1.503 0.645 3.491
H 0.051 1.651 3.574
H -1.970 -0.377 1.391
H -0.723 -2.577 0.951
H 0.394 -2.610 -0.422
H 0.805 -1.692 1.034
H -2.702 -0.019 -1.997
H -3.235 -1.672 -0.318
H -1.891 -2.283 -2.205

Bond lengths, start to saddle to product (Å; atoms in order): C3–C7 1.57, 2.07, 3.68